Computed barriers and reaction energies (gas phase, electronic energies; closed-shell steps only; from a machine-learned potential)

C=C[CH2:4][C@H:1]1C[C@H:2]1C=[CH2:3] → C=C/[CH:4]=[CH:1]/C/[CH:2]=C\[CH3:3] (rearrangement): broken C1–C2, C4–H5; formed C3–H5; barrier 146 ± 2 kJ/mol, ΔE -44 ± 1 kJ/mol

C=C[CH2:4][C@H:1]1C[C@H:2]1C=[CH2:3] → C=C/[CH:4]=[CH:1]/C/[CH:2]=C/[CH3:3] (rearrangement): broken C1–C2, C4–H5; formed C3–H5; barrier 209 ± 1 kJ/mol, ΔE -48 ± 1 kJ/mol

C=C[C@@H:2]1C[C@@H:1]1[CH2:3]C=C → C=C[CH2:2]C/[CH:1]=[CH:3]/C=C (rearrangement): broken C1–C2, C3–H4; formed C2–H4; barrier 290 ± 8 kJ/mol, ΔE -40 ± 1 kJ/mol

C=CC/[CH:4]=C/[C@@H:3]1[CH2:1][C@H:2]1C(=O)OC → C=CC[CH2:4]/C=[CH:3]\[C:2](C(=O)OC)=[CH2:1] (rearrangement): broken C1–C3, C2–H5; formed C4–H5; barrier 296 ± 9 kJ/mol, ΔE -13 ± 2 kJ/mol